Calculated reactions, lowest barriers found (gas phase, no zero-point energy; reactants and products apart; closed-shell steps only)

Reactions of Oc1ccccc1.[SiH4]

| product | barrier (kcal/mol) | reaction energy (kcal/mol) | kind |
|---|---|---|---|
| [H][H].[SiH3]Oc1ccccc1 | 41 ± 1 | -16 ± 1 |  |
| O[C@@H]1C=C[C@@H]([SiH3])C=C1 | 49 ± 1 | +7 ± 1 | addition |
| OC1([SiH3])C=CCC=C1 | 50 ± 1 | +10 ± 1 | addition |
| OC1=CCC=CC1[SiH3] | 50 ± 1 | +3 ± 1 | addition |
| OC1=CC([SiH3])C=CC1 | 50 ± 1 | +3 ± 1 | addition |
| O[C@H]1C=CC=C[C@@H]1[SiH3] | 71 ± 1 | +6 ± 1 | addition |

* * *

Reactions of C=C(C)c1ccccc1.C=CC(=C)C

| product | barrier (kcal/mol) | reaction energy (kcal/mol) | kind |
|---|---|---|---|
| CC1=CCC(C)(c2ccccc2)CC1 | 24 ± 1 | -41 ± 1 | [4+2] cycloaddition |
| C=C(C)c1cccc(C/C(C)=C/C)c1 | 77 ± 1 | -23 ± 1 | addition |

* * *

Reactions of C=C/C(S)=C/N(C)S

| product | barrier (kcal/mol) | reaction energy (kcal/mol) | kind |
|---|---|---|---|
| C=CC(=S)/C=N/C.S | 31 ± 2 | +1 ± 1 | loss of hydrogen sulfide |
| C/C=C([S-])/C=[N+](\C)S | 37 ± 1 | +14 ± 1 | [1,4] hydrogen shift |
| C=CC(=S)/C=N\C.S | 41 ± 1 | +7 ± 1 | loss of hydrogen sulfide |
| C=CC(=[SH+])CN(C)[S-] | 46 ± 1 | +19 ± 2 | [1,3] hydrogen shift |
| C=CC(=S)CN(C)S | 67 ± 1 | +1 ± 1 |  |

* * *

Reactions of Cl.O=Cc1ccccc1

| product | barrier (kcal/mol) | reaction energy (kcal/mol) | kind |
|---|---|---|---|
| OC(Cl)c1ccccc1 | 20 ± 1 | -6 ± 1 | addition |
| O/C=C1/C=CC=CC1Cl | 23 ± 1 | +19 ± 1 | addition |
| O=CC1(Cl)C=CC=CC1 | 50 ± 1 | +20 ± 1 | addition |
| O=CC1=CCC(Cl)C=C1 | 51 ± 1 | +14 ± 1 | addition |
| O=C[C@@H]1C=C[C@@H](Cl)C=C1 | 51 ± 1 | +22 ± 1 | addition |
| O=CC1=CC=CC(Cl)C1 | 52 ± 1 | +13 ± 1 | addition |
| O=CC1=CC(Cl)CC=C1 | 54 ± 1 | +15 ± 1 | addition |
| O=C[C@H]1C=CC=C[C@@H]1Cl | 54 ± 1 | +21 ± 1 | addition |

* * *

Reactions of COP(=O)(OC)Oc1ccc(S(C)(=O)=O)cc1

| product | barrier (kcal/mol) | reaction energy (kcal/mol) | kind |
|---|---|---|---|
| C=S(=O)(O)c1ccc(OP(=O)(OC)OC)cc1 | 64 ± 1 | +48 ± 1 | [1,3] hydrogen shift |

* * *

Reactions of O=CCC(=O)/N=C\Br

| product | barrier (kcal/mol) | reaction energy (kcal/mol) | kind |
|---|---|---|---|
| C=COC(Br)N=C=O | 28 ± 1 | +6 ± 1 | [3,3] sigmatropic shift |
| Br.[C-]#[N+]C(=O)CC=O | 38 ± 1 | +26 ± 1 | loss of hydrogen bromide |
| C=C=O.O=C=NCBr | 46 ± 1 | +11 ± 1 | loss of ketene |
| O=C(/C=C/O)/N=C\Br | 61 ± 1 | +2 ± 1 | [1,3] hydrogen shift |
| O=C/C=C(O)/N=C\Br | 61 ± 1 | 0 ± 1 | [1,3] hydrogen shift |

* * *

Reactions of COCCC(=O)/N=C/OC(C)=O

| product | barrier (kcal/mol) | reaction energy (kcal/mol) | kind |
|---|---|---|---|
| COC/C=C([O-])/[NH+]=C/OC(C)=O | 66 ± 1 | +29 ± 1 | [1,3] hydrogen shift |
| C=C(O)O/C=N/C(=O)CCOC | 77 ± 1 | +19 ± 1 | [1,3] hydrogen shift |
| CO/C=N/C(=O)CCOC.[C-]#[O+] | 95 ± 1 | +14 ± 1 | loss of carbon monoxide |

* * *

Reactions of Oc1ccc(CF)cc1

| product | barrier (kcal/mol) | reaction energy (kcal/mol) | kind |
|---|---|---|---|
| O=C1C=CC(CF)=CC1 | 73 ± 1 | +18 ± 1 | [1,3] hydrogen shift |
| OC1=C=CC(CF)=CC1 | 101 ± 1 | +71 ± 1 |  |
| O=C1C=CC(CF)C=C1 | 114 ± 1 | +18 ± 1 | [1,5] hydrogen shift |